Calculated reaction energies (electronic energies, gas phase; reactants and products apart; ±0.6 kcal/mol)

reactant: O=C(O)CCN=[C:1]=[O:2].O[NH2:3]
product: O=C(O)CC/N=[C:1](/[OH:2])[NH:3]O
bonds: broken N3-H4; formed C1-N3, O2-H4
reaction energy: -3.0 kcal/mol

reactant: N[OH:3].O=C=NCC[C:1](O)=[O:2]
product: N[O:3][C:1](O)(CCN=C=O)[OH:2]
bonds: broken O3-H4; formed C1-O3, O2-H4
reaction energy: -1.8 kcal/mol


reactant: CC(C)(C)C[N:1]=[C:2]=O.O[NH2:3]
product: CC(C)(C)C[NH:1][C:2](=O)[NH:3]O
bonds: broken N3-H4; formed N1-H4, C2-N3
reaction energy: -23.5 kcal/mol

reactant: CC(C)(C)CN=[C:1]=[O:2].N[OH:3]
product: CC(C)(C)C/N=[C:1](/[OH:2])[O:3]N
bonds: broken O3-H4; formed C1-O3, O2-H4
reaction energy: +2.8 kcal/mol


reactant: C(N=[C:1]=[O:2])C1CO1.O[NH2:3]
product: O[NH:3]/[C:1](=N\CC1CO1)[OH:2]
bonds: broken N3-H4; formed C1-N3, O2-H4
reaction energy: -6.6 kcal/mol

reactant: C(N=[C:1]=[O:2])C1CO1.N[OH:3]
product: N[O:3]/[C:1](=N\CC1CO1)[OH:2]
bonds: broken O3-H4; formed C1-O3, O2-H4
reaction energy: -1.9 kcal/mol

reactant: N[OH:3].O=C=NCC1[CH2:1][O:2]1
product: N[O:3][CH2:1]C(CN=C=O)[OH:2]
bonds: broken C1-O2, O3-H4; formed C1-O3, O2-H4
reaction energy: -29.8 kcal/mol


reactant: O=[C:2]=N[CH2:1][Cl:3].O[NH2:4]
product: O=[C:2](N=[CH2:1])[NH:4]O.[ClH:3]
bonds: broken C1-Cl3, N4-H5; formed C2-N4, Cl3-H5
reaction energy: -2.7 kcal/mol

reactant: ClCN=[C:1]=[O:2].N[OH:3]
product: N[O:3]/[C:1](=N\CCl)[OH:2]
bonds: broken O3-H4; formed C1-O3, O2-H4
reaction energy: -4.9 kcal/mol


reactant: C=C(C)C[N:1]=[C:2]=O.N[OH:3]
product: C=C(C)C[NH:1][C:2](=O)[O:3]N
bonds: broken O3-H4; formed N1-H4, C2-O3
reaction energy: -24.4 kcal/mol

reactant: C[C:1](CN=C=O)=[CH2:2].N[OH:3]
product: C[C:1](CN=C=O)([CH3:2])[O:3]N
bonds: broken O3-H4; formed C1-O3, C2-H4
reaction energy: -22.7 kcal/mol

reactant: C[C:1](CN=C=O)=[CH2:2].N[OH:3]
product: C[CH:1](CN=C=O)[CH2:2][O:3]N
bonds: broken O3-H4; formed C1-H4, C2-O3
reaction energy: -15.4 kcal/mol


reactant: N[OH:3].O=[C:2]=[N:1]CS
product: N[O:3][C:2](=O)[NH:1]CS
bonds: broken O3-H4; formed N1-H4, C2-O3
reaction energy: -25.7 kcal/mol

reactant: O[NH2:3].SCN=[C:1]=[O:2]
product: O[NH:3]/[C:1](=N\CS)[OH:2]
bonds: broken N3-H4; formed C1-N3, O2-H4
reaction energy: -6.2 kcal/mol

reactant: N[OH:3].SCN=[C:1]=[O:2]
product: N[O:3]/[C:1](=N\CS)[OH:2]
bonds: broken O3-H4; formed C1-O3, O2-H4
reaction energy: -3.9 kcal/mol


reactant: C[N:1]=[C:2]=O.N[OH:3]
product: C[NH:1][C:2](=O)[O:3]N
bonds: broken O3-H4; formed N1-H4, C2-O3
reaction energy: -23.7 kcal/mol

reactant: CN=[C:1]=[O:2].O[NH2:3]
product: C/N=[C:1](/[OH:2])[NH:3]O
bonds: broken N3-H4; formed C1-N3, O2-H4
reaction energy: -3.1 kcal/mol

reactant: CN=[C:1]=[O:2].N[OH:3]
product: C/N=[C:1](/[OH:2])[O:3]N
bonds: broken O3-H4; formed C1-O3, O2-H4
reaction energy: +2.4 kcal/mol

reactant: O=C=[N:2][CH3:1].O[NH2:3]
product: O=C=[NH:2].O[NH:3][CH3:1]
bonds: broken C1-N2, N3-H4; formed C1-N3, N2-H4
reaction energy: -3.4 kcal/mol


reactant: N[OH:3].O=[C:2]=[N:1]COC(F)(F)F
product: N[O:3][C:2](=O)[NH:1]COC(F)(F)F
bonds: broken O3-H4; formed N1-H4, C2-O3
reaction energy: -26.9 kcal/mol

reactant: FC(F)(F)OCN=[C:1]=[O:2].O[NH2:3]
product: O[NH:3]/[C:1](=N\COC(F)(F)F)[OH:2]
bonds: broken N3-H4; formed C1-N3, O2-H4
reaction energy: -7.1 kcal/mol

reactant: N[OH:3].O=C=[N:2][CH2:1]OC(F)(F)F
product: N[O:3][CH2:1]OC(F)(F)F.O=C=[NH:2]
bonds: broken C1-N2, O3-H4; formed C1-O3, N2-H4
reaction energy: -4.0 kcal/mol